Calculated reaction path (gas phase, electronic energies; ±3 kJ/mol)

C=C1SCCCC1(ON)[SiH2]S → CC1=C(ON)CCCS1.[SiH2]=S

24
reactant, positions in Å
C -0.6 -0.5 2.4
C -0.0 0.2 1.3
S 0.9 1.6 1.6
C 0.3 2.7 0.2
C -0.5 2.0 -0.8
C 0.2 0.6 -1.2
C -0.1 -0.4 -0.1
O -1.5 -0.9 -0.2
N -1.5 -1.9 -1.3
Si 1.0 -1.9 -0.3
S 3.0 -1.5 0.5
H -1.1 -1.4 2.2
H -0.5 -0.0 3.3
H -0.3 3.5 0.7
H 1.2 3.1 -0.2
H -0.5 2.6 -1.7
H -1.5 1.8 -0.5
H 1.3 0.8 -1.3
H -0.2 0.2 -2.1
H -1.9 -1.5 -2.1
H -2.1 -2.6 -0.9
H 0.4 -3.1 0.4
H 1.4 -2.3 -1.7
H 2.5 -1.1 1.7

24
transition state, 109 kJ/mol above the reactant
C 0.2 -0.7 2.4
C 0.1 0.2 1.3
S 0.7 1.8 1.5
C 0.4 2.7 0.0
C -0.5 2.0 -1.0
C 0.1 0.6 -1.2
C -0.1 -0.4 -0.1
O -1.5 -0.9 -0.0
N -1.7 -1.7 -1.2
Si 1.2 -1.9 -0.3
S 2.7 -1.8 1.1
H -0.4 -1.5 2.3
H 0.3 -0.2 3.4
H -0.1 3.6 0.3
H 1.3 3.0 -0.4
H -0.6 2.5 -1.9
H -1.5 1.8 -0.6
H 1.2 0.7 -1.4
H -0.3 0.1 -2.1
H -2.5 -1.3 -1.6
H -1.9 -2.6 -0.8
H 0.3 -3.1 -0.1
H 1.5 -1.8 -1.7
H 1.3 -1.1 2.1

24
product, 36 kJ/mol relative to the reactant
C -0.5 -0.9 2.3
C -0.2 0.0 1.2
S 0.7 1.5 1.7
C 1.0 2.2 0.1
C -0.2 2.2 -0.8
C -0.5 0.8 -1.3
C -0.6 -0.2 -0.1
O -1.4 -1.3 -0.3
N -1.4 -1.7 -1.6
Si 1.7 -1.5 0.0
S 3.3 -0.7 0.7
H -1.0 -1.8 2.0
H -1.2 -0.3 3.0
H 1.3 3.3 0.3
H 1.9 1.7 -0.3
H 0.0 2.8 -1.7
H -1.0 2.6 -0.3
H 0.3 0.4 -2.0
H -1.4 0.8 -1.8
H -2.4 -1.9 -1.8
H -1.0 -2.7 -1.6
H 1.0 -2.6 0.7
H 1.3 -1.6 -1.4
H 0.4 -1.1 2.9

Changing bonds at start, saddle and product (Å; atoms numbered as listed): C7-Si10 1.91, 2.02, 2.61; S11-H24 1.34, 1.87, 3.72; C1-H24 3.21, 1.24, 1.09